Computed activation energies (gas phase, no zero-point energy; relative to separate molecules; closed-shell steps only; from a machine-learned potential)

Start: COC1NC(O)=C(C)O1
  COC(N)OC(C)=C=O   barrier 2.20 ± 0.03 eV
  CO/C=N\C(O)C(C)=O   barrier 3.00 ± 0.03 eV
  C=C=C(O)NC(O)OC   barrier 3.53 ± 0.03 eV
Start: C=CN(O)CCl.S=C1N=C(Br)[C]N1
  C=C[N-]CCl.OC1=[NH+]C(=S)N=C1Br   barrier 0.70 ± 0.04 eV  (substitution at oxygen)
Start: C[C@H]1OC(C)(C)[C@@]12CCN2
  CC(C)=C1CCN1.CC=O   barrier 2.59 ± 0.03 eV  (retro-[2+2] cycloaddition)
  CCOC(C)(C)C1=NCC1   barrier 3.98 ± 0.03 eV
Start: CC(CN)/C(O)=C/CCF
  C/C=C(/O)CCCF.C=N   barrier 2.54 ± 0.03 eV
  C=C(C)/C(O)=C/CCF.N   barrier 3.08 ± 0.03 eV  (loss of ammonia)
  C=CC(=O)C(C)CN.CF   barrier 3.28 ± 0.03 eV  (loss of fluoromethane)
  C[C@H](CN)[C@@H](O)[C@@H]1C[C@H]1F   barrier 3.82 ± 0.03 eV
  CC(=C=CCCF)CN.O   barrier 3.93 ± 0.03 eV  (loss of water)
  CCCN.O=C=CCCF   barrier 4.11 ± 0.03 eV
Start: CB1[C@H]2O[C@@]12C.CC(C)=C(F)S
  C[B-]1(C(C)(C)C(F)=S)C2[OH+]C21C   barrier 0.42 ± 0.04 eV  (addition)
  CB(C/C(C)=C(/F)S)C1(C)CO1   barrier 1.19 ± 0.04 eV
Start: CC(=O)/C(F)=C(\O)C(C)(C)N
  C/C(O)=C(\F)C(=O)C(C)(C)N   barrier 0.15 ± 0.03 eV  ([1,5] hydrogen shift)
  C/C(O)=C(\F)[C@]1(O)C[C@@]1(C)N   barrier 2.88 ± 0.03 eV
  C.CC(C)(N)C(=O)C(F)=C=O   barrier 3.06 ± 0.03 eV  (loss of methane)
  C=C(O)/C(F)=C(\O)C(C)(C)N   barrier 3.16 ± 0.03 eV  ([1,3] hydrogen shift)
  C=C(C)/C(O)=C(\F)C(C)=O.N   barrier 3.31 ± 0.03 eV  (loss of ammonia)
  C/C(O)=C(/F)[C@]1(O)C[C@]1(C)N   barrier 4.41 ± 0.04 eV
Start: CC[C@H]1/C(=C\CP)[C@]1(C)S
  CC/C=C(/CCP)C(C)=S   barrier 2.29 ± 0.03 eV
  CC[C@H]1[C@H]([C@H]2CP2)[C@]1(C)S   barrier 2.29 ± 0.09 eV
Start: C=C(C(C)=O)C(C)(N=O)OC
  C=C(C(C)=O)/C(C)=N/O.C=O   barrier 1.93 ± 0.03 eV  (loss of formaldehyde)
  C=O.CC(=O)/C(C)=C(/C)N=O   barrier 2.19 ± 0.03 eV  (loss of formaldehyde)
  C=C(O)C(=C)C(C)(N=O)OC   barrier 2.96 ± 0.03 eV  ([1,3] hydrogen shift)
  C=C(N=O)C(=C)C(C)=O.CO   barrier 3.15 ± 0.03 eV  (loss of methanol)
  C/C(O)=C1/CCOC1(C)N=O   barrier 3.34 ± 0.04 eV
  C=C1[C@](C)(O)CO[C@@]1(C)N=O   barrier 3.56 ± 0.03 eV
  C=C(C(=O)CC)C(C)(O)N=O   barrier 4.10 ± 0.09 eV